Isomers, calculated energies in kcal/mol (gas phase, no zero-point energy; best shapes found)

C=C(C)[C@@H]1C[C@@](C)(F)CO1 < C=C(C)/C=C/C(C)(F)CO < CC1=C[C@@H]([C@@](C)(F)CO)C1
0.0, 5.8 ± 0.7, 15.1 ± 0.7

---

C/C=C/C(C)(C)C(C)=N < CCC1CC(=N)C1(C)C < C=C(N)C(C)(C)/C=C/C < [CH-]=C([NH3+])C(C)(C)/C=C/C
0.0, 2.9 ± 0.6, 3.4 ± 0.6, 74.4 ± 0.6

---

C=C(C)C(C)/C(C)=C/C < C=C(C)C(C)/C(C)=C\C < C=C[C@@]1(C)[C@H](C)C1(C)C
0.0, 0.2 ± 0.4, 9.0 ± 0.4

---

CCCOC(/C=N/C)=C(/C)N < CCCOC(/C=N\C)=C(/C)N < C=NC(C)(N)C(=C)OCCC < CCCOC1=CN(C)C1(C)N
0.0, 4.7 ± 0.8, 6.3 ± 0.8, 21.2 ± 0.8

---

CCC(=C=N)C(C)(C)F < CCC(=C=N)CC(C)F < CCC1(C(C)(C)F)C=N1 < CC(C)(F)C1=[C-][NH2+]CC1 < CCC1=[C-][NH2+]CC1(C)F
0.0, 3.9 ± 0.6, 16.2 ± 0.6, 37.8 ± 0.6, 38.9 ± 0.6

---

CC1COC1=O < CC1OCC1=O < CC(=O)C1CO1 < C[C@@H]1O[C@@H]1C=O < C=CC1(O)CO1 < C[C@@H]1O[C@@]12CO2
0.0, 21.9 ± 0.2, 23.7 ± 0.2, 27.5 ± 0.3, 33.1 ± 0.2, 51.6 ± 0.2

---

CC#C/N=C(\C=C/F)CC < CCC1=CC(F)C(C)=C=N1 < CC=C=NC(=C=CF)CC
0.0, 3.8 ± 0.7, 14.3 ± 0.7

---

COCCOP(=O)(O)O < COP(=O)(O)OCCO < COP1(O)(O)OCCO1 < COCCOP(=O)([O-])[OH2+]
0.0, 0.1 ± 0.6, 9.3 ± 0.6, 26.3 ± 0.6

---

CC1=C(C(F)=S)CC1=O < C=C(C(F)=S)C(C)=C=O < CC(=C=O)C1=C(F)SC1 < CC1=C2CC2(F)SC1=O < C=C(C#[O+])/C(C)=C(\F)[S-] < CC1(C#[O+])C/C1=C(\F)[S-] < C=C(C#[O+])C(=C)C(F)[S-]
0.0, 3.7 ± 0.6, 12.6 ± 0.6, 23.0 ± 0.6, 27.8 ± 2.1, 47.9 ± 0.6, 60.3 ± 2.2

---

CC1(C(=O)F)NCS1 < CC1=[NH+]CSC1([O-])F < C=[NH+]C(C)([S-])C(=O)F < C/C(=[NH+]\C[S-])C(=O)F
0.0, 15.3 ± 0.6, 19.4 ± 0.6, 20.0 ± 0.6